Isomers, calculated energies in kJ/mol (gas phase, electronic energies; best shapes found)

CC1(N)CNC/C1=N\CF  0
CNC/C(=N\CF)C(C)=N  60 ± 3
C[C@@]1(N)CN2C[C@]21NCF  120 ± 3

C=CC(N)OC(N)=O  0
N/C=C/COC(N)=O  3 ± 2
C[C@@H]1OC(=N)O[C@@H]1N  29 ± 2
C=CC(N)OC(=N)O  81 ± 2

CBCC/C(=C/O)CCC  0
CB/C=C\C(CO)CCC  10 ± 3
CB[C@@H]1C[C@]1(CO)CCC  18 ± 3

CC(O)CCO  0
CCC(O)CO  4 ± 1
CC(CO)CO  10 ± 1

CCC/C(C)=C(/C#N)CC  0
C=C(CCC)C(=C=N)CC  113 ± 3
CCCC1=C(CC)[C]NC1  155 ± 3
CCC/C(C)=C1\C(=N)C1C  195 ± 3

CC1(C)CCCCC1(O)Cl  0
CC1(C(O)Cl)CCCCC1  17 ± 3
C=CCCC(C)(C)C(O)Cl  105 ± 3